Calculated reactions (gas phase, electronic energies; relative to separate molecules; closed-shell steps only; machine-learned potential)

From CC(=O)Cc1cc(CCO)on1

| product | barrier (kcal/mol) |
|---|---|
| C=C1CC(CC(C)=O)=NO1.C=O | 54 ± 1 |
| CC(=O)C1N/C1=C\C(=O)CCO | 69 ± 1 |
| C=Cc1cc(CC(C)=O)no1.O | 69 ± 1 |
| C=C(O)Cc1cc(CCO)on1 | 71 ± 1 |
| C=C=O.Cc1cc(CCO)on1 | 91 ± 1 |
| CC(=O)CC1=NO[C@H]2CCO[C@H]12 | 93 ± 2 |
| CC(=O)CC1=C/C(=C\CO)[OH+][N-]1 | 97 ± 1 |

* * *

From C=C(C=N)C(N)(SC)SS

| product | barrier (kcal/mol) |
|---|---|
| C=C(C=N)C(=N)SC.SS | 40 ± 1 |
| C=C(C=N)C(=N)SS.CS | 46 ± 1 |
| CSC(N)(SS)C1=CNC1 | 59 ± 1 |
| C=C(C=N)[NH2+][C-](SC)SS | 87 ± 2 |

* * *

From ClC1(Br)CCC=NO1

| product | barrier (kcal/mol) |
|---|---|
| BrC1=CCC=NO1.Cl | 44 ± 1 |
| O=C(Cl)CC/C=N\Br | 47 ± 2 |
| O=C(Br)CC/C=N\Cl | 54 ± 1 |
| ClCC1(Br)CC=NO1 | 83 ± 1 |
| O=NCC/C=C(\Cl)Br | 90 ± 1 |
| O=N/C=C\CC(Cl)Br | 100 ± 2 |

* * *

From C=C(C#N)OC1(S)C=C1

| product | barrier (kcal/mol) |
|---|---|
| N#CC(=O)CC1C=C1S | 27 ± 1 |
| CC(=O)C#N.S=C1C=C1 | 32 ± 1 |
| C=C(C#N)OC1C=C1S | 34 ± 1 |
| C=CC(=S)OC(=C)C#N | 43 ± 1 |

* * *

From N=C(N)/C(=C/N)C1=CC1

| product | barrier (kcal/mol) |
|---|---|
| N=CC(C(=N)N)=C1CC1 | 30 ± 1 |
| CC=C=C(C=N)C(=N)N | 43 ± 1 |
| N.N#C/C(=C/N)C1=CC1 | 65 ± 1 |
| N=C(N)C(CN)=C1C=C1 | 97 ± 1 |

* * *

From Sc1cc(-c2ccco2)on1

| product | barrier (kcal/mol) |
|---|---|
| [S-]C1=NO/C(=C2\C=CC=[O+]2)C1 | 69 ± 1 |
| O=CC=C=Cc1cc(S)no1 | 95 ± 1 |

* * *

From C=C(O)C(/C=C(\N)Br)NP

| product | barrier (kcal/mol) |
|---|---|
| Br.C=C(O)C(C=C=N)NP | 41 ± 1 |
| N/C(Br)=C\[C@H]1NPC[C@H]1O | 63 ± 1 |

* * *

From NN1C=CC1O.ON1COCS1

| product | barrier (kcal/mol) |
|---|---|
| NN1[C@H](O)C[C@@H]1ON1COCS1 | 32 ± 1 |

* * *

From C1=NCCN1

| product | barrier (kcal/mol) |
|---|---|
| C=N[CH-][NH+]=C | 55 ± 1 |
| [C]1NCCN1 | 68 ± 1 |
| N=CN1CC1 | 71 ± 1 |
| C1=NC=NC1.[H][H] | 71 ± 1 |
| C1=[NH+][CH-]CN1 | 73 ± 1 |
| C1=N[CH-]C[NH2+]1 | 74 ± 1 |
| [C-]#[N+]CCN | 78 ± 1 |
| C/C=N\C=N | 81 ± 1 |

* * *

From C=C1NC[C@H](Cl)[C@H]1O

| product | barrier (kcal/mol) |
|---|---|
| C[C@]12NC[C@H](Cl)[C@H]1O2 | 43 ± 1 |
| C=C1NC[C@@H](O)[C@@H]1Cl | 58 ± 1 |
| C=C1NCC=C1O.Cl | 60 ± 1 |
| C=C1N[C@H](Cl)C[C@H]1O | 61 ± 1 |
| CC1=NC[C@H](Cl)[C@H]1O | 66 ± 1 |
| C=C1C=C(Cl)CN1.O | 70 ± 1 |
| C=C(C=O)NCCCl | 92 ± 1 |

* * *

From CPCC1CO1.O=C=C1C=[NH+][N-]1

| product | barrier (kcal/mol) |
|---|---|
| CP(CC1CO1)N1NC=C1C=O | 21 ± 1 |

* * *

From Br[C@H]1O[C@H]2C[C@@H]12.CC1=C(N=S)N(C)O1

| product | barrier (kcal/mol) |
|---|---|
| CN1O[C@@](C)([C@@H]2[C@@H]3O[C@H](Br)[C@@H]32)/C1=N\S | 40 ± 2 |